Computed reactions and barriers (electronic energies, gas phase; relative to separate molecules; products apart, ions in contact; from a machine-learned potential)

C/N=C(\C)C[CH:1]([NH2:2])[F:3] → C/N=C(\C)C[CH:1]=[NH:2].[FH:3] (loss of hydrogen fluoride): broken C1-F3, N2-H4; formed F3-H4; barrier 173 ± 2 kJ/mol; ΔE = +71 ± 2 kJ/mol

C/N=C(\C)[CH2:1][CH:2](N)[F:3] → C/N=C(C)/[CH:1]=[CH:2]/N.[FH:3] (loss of hydrogen fluoride): broken C1-H4, C2-F3; formed F3-H4; barrier 188 ± 2 kJ/mol; ΔE = +62 ± 2 kJ/mol

C/C(=[N:1]\C)[CH2:2][CH:3](F)[NH2:4] → CC([NH:1]C)=[CH2:2].F[CH:3]=[NH:4] (fragmentation): broken C2-C3, N4-H5; formed N1-H5; barrier 195 ± 2 kJ/mol; ΔE = +96 ± 2 kJ/mol

C/C(=[N:1]\C)[CH2:2]C(F)[NH2:3] → C/C([NH:1]C)=[CH:2]/C(F)[NH2:3] (rearrangement): broken C2-H4, N3-H5; formed N1-H5, N3-H4; barrier 252 ± 2 kJ/mol; ΔE = +12 ± 2 kJ/mol

C/N=C(\C)[CH2:1][CH:2](F)[NH2:3] → C/N=C(C)/[CH:1]=[CH:2]\F.[NH3:3] (loss of ammonia): broken C1-H4, C2-N3; formed N3-H4; barrier 318 ± 2 kJ/mol; ΔE = +117 ± 2 kJ/mol

C[CH2:1][CH:2]=[SH+] → C[CH+:1][CH2:2]S ([1,2] hydrogen shift): broken C1-H3; formed C2-H3; barrier 115 ± 1 kJ/mol; ΔE = +112 ± 1 kJ/mol

[CH3:1][CH2:2][CH:3]=[SH+:4] → [CH3:1][CH:3]1[CH2:2][SH+:4]1 (rearrangement): broken C1-C2; formed C1-C3, C2-S4; barrier 167 ± 1 kJ/mol; ΔE = -14 ± 1 kJ/mol

[SH+]=[CH:3][CH2:2][CH3:1] → [SH+]=[C:3]([CH3:1])[CH3:2] (rearrangement): broken C1-C2, C3-H4; formed C1-C3, C2-H4; barrier 190 ± 1 kJ/mol; ΔE = -40 ± 1 kJ/mol

C[CH2:1][CH:2]=[SH+:3] → C[CH3:1].[CH:2]#[S+:3] (loss of ethane): broken C1-C2, S3-H4; formed C1-H4; barrier 286 ± 1 kJ/mol; ΔE = +160 ± 1 kJ/mol

C1=N[C@@H:2]2[C@H](C1)[O:3]2.CC1(C)C(S)[NH:1]1 → CC1(C)[C@@H](S)[N:1]1[C@@H:2]1N=CC[C@@H]1[OH:3] (two become one): broken N1-H4, C2-O3; formed N1-C2, H4-O3; barrier 177 ± 4 kJ/mol; ΔE = -141 ± 4 kJ/mol